Addition, calculated barrier and reaction energy (gas phase, no zero-point energy; relative to separate molecules; closed-shell steps only; from a machine-learned potential)

barrier, reaction energy in kcal/mol
COC#COC.O=C(Br)C1CP1 | CO/C=C(\OC)O/C(Br)=C1\CP1 | 40.0 ± 0.9 | -17.3 ± 0.8
CC1C(N)=C1P.NC=C=C=C=O | C[C@@H]1C(=[NH2+])[C@@]1(P)/C(C#C[O-])=C/N | 4.3 ± 0.8 | -22.0 ± 0.8
CCC(O)C#N.Cl/C=C/CBr | CCC(O)=C=NC(CCl)CBr | 42.9 ± 0.8 | 4.9 ± 0.8
CCNNCC.N/C=C(/O)P | CCNN(CC)[C@@H](N)[C@@H](O)P | 54.1 ± 0.8 | -21.2 ± 0.8
CC(=S)n1ccnc1.O/C(F)=C/CS | CC(=S)N1C=N[C@@H]([C@@H](CS)C(=O)F)C1 | 29.4 ± 1.0 | -34.4 ± 1.0
CN(C)C1C=C1.CNC(=O)SN | CN(C)[C@@H]1C[C@@H]1CNC(=O)SN | 73.2 ± 0.9 | -50.5 ± 0.8
CSC12C=C1C2.NP/N=C\F | CS[C@@]12C=C1[C@@H]2[C@@H](F)NPN | 24.6 ± 0.8 | -21.7 ± 0.8
CC(N)=C=O.N=CC=C=C=S | CC(=C=O)NC(=C=S)/C=C\N | 13.8 ± 0.8 | -27.8 ± 0.8
N=c1cnsnc1.SB1CC1 | N=C1C=NSNC1SB1CC1 | 36.8 ± 2.2 | -8.1 ± 0.8
CC1SNN1C.CNCC(C)=S | CNCC(C)([S-])[NH+]1SC(C)N1C | 10.6 ± 0.9 | 2.6 ± 0.9
CPC(O)(O)S.OCN=C=C=S | CPC(O)(O)SSC#CNCO | 29.7 ± 2.2 | -30.4 ± 2.2
C=C1N/C1=C/C.S=C=C1C=CO1 | C=C1N=C1[C@@H](C)[C@H]1CC(=C=S)O1 | 19.3 ± 0.9 | -40.6 ± 0.8
C=CNC(=C)Br.N=CCOCO | C=C(Br)/N=C/CC(N)COCO | 20.4 ± 0.8 | -25.5 ± 0.8
CC(=N)CSF.SC1=NS1 | CC(N)(CSF)N1SC1=S | -6.2 ± 0.7 | -27.6 ± 0.7
CCC(C)=O.CCC(N)CBr | CC[C@@H](N)[C@@H](Br)[C@](C)(O)CC | 80.5 ± 0.8 | -7.3 ± 0.8